Calculated reactions, lowest barriers found (electronic energies, gas phase; products apart; ±0.6 kcal/mol)

C[C@]1(Cl)CC[C@H](N)NC1

| product | barrier (kcal/mol) | reaction energy (kcal/mol) | kind |
|---|---|---|---|
| C=C1CCC(N)NC1.Cl | 53.3 | 23.2 | loss of hydrogen chloride |
| CC1=CCC(N)NC1.Cl | 53.6 | 20.9 | loss of hydrogen chloride |
| CC(Cl)(CN)CCC=N | 59.3 | 15.9 |  |
| C[C@]1(Cl)C[CH-][C@H](N)[NH2+]C1 | 73.5 | 66.1 | hydrogen shift |
| CCC(C)(Cl)CNC=N | 92.2 | 6.5 |  |
| CCC(C)(Cl)C/N=C/N | 92.7 | 6.9 |  |